Easiest reactions found, calculated (gas phase, electronic energies; products apart; ±0.5 kcal/mol)

# N=C(O)CB(O)O

| product | barrier (kcal/mol) | reaction energy (kcal/mol) |
|---|---|---|
| NC(=O)CB(O)O | 37.4 | -14.3 |
| C=C(O)NB(O)O | 45.8 | -7.5 |
| C=C=N.OB(O)O | 50.4 | 23.4 |
| N#CCB(O)O.O | 56.0 | 9.2 |
| CC(=N)O.O=BO | 71.7 | 28.4 |
| N=C=CB(O)O.O | 81.6 | 32.9 |
| CB(O)O.N=C=O | 87.1 | 8.9 |